Isomers, calculated energies in kcal/mol (gas phase, electronic energies; best shapes found; machine-learned potential, ±0.6 kcal/mol)

| isomer | energy |
|---|---|
| C[SiH2]C#COC1=C(C)CC1=O | 0.0 |
| C=C1CC(O)=C1OC#C[SiH2]C | 12.8 |
| C[SiH2]C#COC1=C(C)C=C1O | 48.6 |

---

| isomer | energy |
|---|---|
| C#CCC1COC(N)=N1 | 0.0 |
| C#CC1=NCC(N)CO1 | 16.8 |
| C#C/C(N)=N\C/C=C\O | 19.4 |
| C#C[C@]1(N)OC[C@@H]2CN21 | 33.8 |
| C#CC(=N)N1CC1CO | 37.7 |
| C#CC(=N)OCC1CN1 | 40.5 |

---

| isomer | energy |
|---|---|
| CC1COC(=S)CC(=O)C1 | 0.0 |
| C=C(C)CSC(=O)CC=O | 3.9 |
| C=C(C)COC(=S)CC=O | 17.1 |
| C=C(C)COC(=S)/C=C/O | 19.0 |
| C=C(C)CO/C(S)=C/C=O | 23.7 |

---

| isomer | energy |
|---|---|
| CCC(C)C(=S)NO | 0.0 |
| CCC(C)/C(S)=N\O | 6.6 |
| CC/C(C)=C(/S)NO | 20.6 |
| CC[C@H](C)[C@@H](S)N=O | 24.1 |